[R]C(=O)CCC(=O)OC ([1,3] hydrogen shift): computed barriers for 5 substituents R (electronic energies, gas phase; closed-shell steps only; lowest routes found)

R = ethyl: CCC(=O)CCC(=O)OC → CCC(=O)C/C=C(/O)OC

| R | barrier (kJ/mol) | reaction energy (kJ/mol) |
|---|---|---|
| ethyl | 312 ± 2 | 126 ± 2 |
| propargyl | 313 ± 2 | 127 ± 2 |
| cyanomethyl | 321 ± 3 | 121 ± 3 |
| hydroxymethyl | 316 ± 2 | 122 ± 2 |
| H | 327 ± 1 | 109 ± 1 |